Isomers, calculated energies in kcal/mol (electronic energies, gas phase; best shapes found; ±0.6 kcal/mol)

| isomer | energy |
|---|---|
| C[C@@]1(F)OCS[C@@H](Cl)C1=S | 0.0 |
| CC(F)(OC=S)/C(S)=C/Cl | 6.5 |
| COC(C)(F)C(=S)C(=S)Cl | 15.1 |
| C=C(F)C(=S)C(Cl)SCO | 20.2 |

| isomer | energy |
|---|---|
| O=NN1CCOCC1=O | 0.0 |
| CCN(N=O)C(=O)C=O | 2.1 |
| C=CN(N=O)C(=O)CO | 12.6 |
| O=NN1CCOC=C1O | 12.6 |
| C=C(O)N(CC=O)N=O | 13.2 |
| C=COC/C(O)=N/N=O | 26.6 |
| O=CCOC/C=N/N=O | 35.4 |